Calculated reactions, lowest barriers found (electronic energies, gas phase; reactants and products apart; ±0.6 kcal/mol)

reactant: C=C=C(S)OC.NNC(O)=C=O
product: C=C(C(=O)C(O)NN)C(=S)OC
barrier: 9.3 kcal/mol
reaction energy: -72.7 kcal/mol

reactant: C=C=C(S)OC.NNC(O)=C=O
product: C#C[C@](S)(OC)[C@@](O)(C=O)NN
barrier: 46.8 kcal/mol
reaction energy: -37.5 kcal/mol

* * *

reactant: C=COC(CC)CNC
product: C/C=C/CNC.CC=O
barrier: 47.9 kcal/mol
reaction energy: 7.2 kcal/mol

reactant: C=COC(CC)CNC
product: C/C=C\CNC.CC=O
barrier: 50.4 kcal/mol
reaction energy: 8.7 kcal/mol

reactant: C=COC(CC)CNC
product: C=CO.CC/C=C/NC
barrier: 70.0 kcal/mol
reaction energy: 12.0 kcal/mol

reactant: C=COC(CC)CNC
product: C=CO[C-](CC)C[NH2+]C
barrier: 70.6 kcal/mol
reaction energy: 66.1 kcal/mol

reactant: C=COC(CC)CNC
product: C#C.CCC(O)CNC
barrier: 79.7 kcal/mol
reaction energy: 31.6 kcal/mol

reactant: C=COC(CC)CNC
product: CNC[C@H]1CC[C@@H](C)O1
barrier: 91.9 kcal/mol
reaction energy: -18.3 kcal/mol

reactant: C=COC(CC)CNC
product: CCC1CN(C)CCO1
barrier: 108.9 kcal/mol
reaction energy: -16.0 kcal/mol

reactant: C=COC(CC)CNC
product: C=COCCC.C=NC
barrier: 110.9 kcal/mol
reaction energy: 20.1 kcal/mol